Computed activation energies (gas phase, electronic energies; closed-shell steps only; ±0.5 kcal/mol)

Reactant: CCN/C=C(/C)O
Product: C=C.CC(O)C=N
Barrier: 56.9 kcal/mol

Reactant: CCN/C=C(/C)O
Product: CC/N=C/C(C)=O.[H][H]
Barrier: 72.7 kcal/mol

Reactant: CCN/C=C(/C)O
Product: C/C(O)=C/N.C=C
Barrier: 76.5 kcal/mol

Reactant: CCN/C=C(/C)O
Product: C=C=CNCC.O
Barrier: 86.2 kcal/mol

Reactant: CCN/C=C(/C)O
Product: C.CCNC=C=O
Barrier: 96.7 kcal/mol